Calculated relative energies of isomers, kJ/mol (electronic energies, gas phase; best shapes found; from a machine-learned potential, ±3 kJ/mol)

CC(NC=O)C1=NCCN1 < CC(/N=C/O)C1=NCCN1 < CC(/N=C/O)C1=N[CH-]C[NH2+]1
0, 54, 292